Calculated reaction energies (electronic energies, gas phase; reactants and products apart; closed-shell steps only; machine-learned potential)

reactant: C/[O+]=C/c1ccc(Cl)cc1
product: C=[O+]Cc1ccc(Cl)cc1
reaction energy: 0.91 ± 0.03 eV


reactant: CC/C(S)=C/CCS
product: C=CC(S)CC.C=S
reaction energy: 1.32 ± 0.02 eV

reactant: CC/C(S)=C/CCS
product: CCC(=S)CCCS
reaction energy: -0.12 ± 0.02 eV

reactant: CC/C(S)=C/CCS
product: CCC1(S)CCCS1
reaction energy: -0.70 ± 0.02 eV

reactant: CC/C(S)=C/CCS
product: C=CC(=S)CC.CS
reaction energy: 0.87 ± 0.02 eV

reactant: CC/C(S)=C/CCS
product: CC[C@@H](S)[C@@H]1CCS1
reaction energy: -0.07 ± 0.02 eV

reactant: CC/C(S)=C/CCS
product: C=C/C=C(\S)CC.S
reaction energy: 0.75 ± 0.02 eV


reactant: COC(C)SCl.N=CC(=O)SN
product: COC(C)(N/C=C(\O)SN)SCl
reaction energy: -0.25 ± 0.04 eV

reactant: COC(C)SCl.N=CC(=O)SN
product: CO[C@@H](C[C@@](O)(C=N)SN)SCl
reaction energy: -0.25 ± 0.04 eV


reactant: CC(N)C(=N)N
product: C/C(N)=C(/[NH-])[NH3+]
reaction energy: 2.50 ± 0.02 eV

reactant: CC(N)C(=N)N
product: CCN.N=C=N
reaction energy: 1.12 ± 0.02 eV

reactant: CC(N)C(=N)N
product: CC(=N)C(=N)N.[H][H]
reaction energy: 1.14 ± 0.02 eV


reactant: C=C=CC(F)(CO)/N=C\C
product: C#CCC(C)/N=C(\F)CO
reaction energy: -0.24 ± 0.03 eV

reactant: C=C=CC(F)(CO)/N=C\C
product: C=C[C@@H]1N(C=C)[C@]1(F)CO
reaction energy: 0.27 ± 0.03 eV

reactant: C=C=CC(F)(CO)/N=C\C
product: C=C/C=C(F)/N=C\C.C=O
reaction energy: 0.24 ± 0.03 eV

reactant: C=C=CC(F)(CO)/N=C\C
product: C=C=C/C(F)=N/CC.C=O
reaction energy: 0.60 ± 0.03 eV


reactant: C=C/C=C\C(C)=C=S
product: CC1=CC=CCC1=S
reaction energy: -1.34 ± 0.02 eV